Loss of hydrogen cyanide, calculated reaction energy (gas phase, no zero-point energy; products apart; closed-shell steps only; ±0.7 kcal/mol)

(reaction energy; kcal/mol)
C=NN1C=CCC1=C=NC>>C#N.C/N=C/C1=NC=CC1  -36
C=NOC(=O)/C(F)=N/C#N>>C#N.N#C/N=C(\F)C(=O)O  -32
C=NN(CPN)C(=C)CO>>C#N.C/C(CO)=N/CPN  -25
C=CC(C)(/C=C/CO)N=C>>C#N.C=C/C(C)=C/CCO  -5
C=N/C(=C/CO)C(C)=C(C)C>>C#N.CC(=C=CCO)C(C)C  +16
C=N[C@](C)(C#N)[C@@H](C)CC>>C#N.CCC(C)C(C)=C=N  +28
C[C@H]1[C@@H](C)[C@@]1(N)OC#N>>C#N.C=CC(C)C(N)=O  -19
CC1(O)CNCCN1C=N>>C#N.CC1(O)CNCCN1  +16